Lowest calculated barriers found (gas phase, electronic energies; relative to separate molecules; products apart, ions in contact)

Reactant: CC1=C(S)[C@H](C)N[C@H]1N
Product: C[C@@H]1N[C@@H](N)[C@H](C)C1=S
Barrier: 47.9 ± 0.6 kcal/mol
Reaction energy: -0.7 ± 0.6 kcal/mol

Reactant: CC1=C(S)[C@H](C)N[C@H]1N
Product: C/C(C=N)=C(\S)C(C)N
Barrier: 54.5 ± 0.6 kcal/mol
Reaction energy: 11.3 ± 0.6 kcal/mol

Reactant: CC1=C(S)[C@H](C)N[C@H]1N
Product: CC1=C(S)C(C)N=C1.N
Barrier: 56.2 ± 0.6 kcal/mol
Reaction energy: 5.9 ± 0.6 kcal/mol

Reactant: CC1=C(S)[C@H](C)N[C@H]1N
Product: C=C/C(S)=C(/C)C(N)N
Barrier: 70.1 ± 0.6 kcal/mol
Reaction energy: 18.5 ± 0.6 kcal/mol

Reactant: CC1=C(S)[C@H](C)N[C@H]1N
Product: C[C@@H]1N[C@H]2N[C@@]2(C)[C@@H]1S
Barrier: 79.3 ± 0.6 kcal/mol
Reaction energy: 18.7 ± 0.6 kcal/mol

Reactant: COC(=O)C(=O)C(C)O
Product: CO[C@]1(O)O[C@@H](C)C1=O
Barrier: 52.0 ± 0.4 kcal/mol
Reaction energy: 23.0 ± 0.4 kcal/mol

Reactant: COC(=O)C(=O)C(C)O
Product: CC=O.CO[C]O.[C-]#[O+]
Barrier: 70.9 ± 0.4 kcal/mol
Reaction energy: 60.8 ± 0.4 kcal/mol

Reactant: COC(=O)C(=O)C(C)O
Product: C=CC(=O)C(=O)OC.O
Barrier: 72.7 ± 0.4 kcal/mol
Reaction energy: 14.8 ± 0.4 kcal/mol

Reactant: COC(=O)C(=O)C(C)O
Product: COC(=O)/C(O)=C(/C)O
Barrier: 77.4 ± 0.4 kcal/mol
Reaction energy: -5.4 ± 0.4 kcal/mol

Reactant: COC(=O)C(=O)C(C)O
Product: C.COC(=O)C(=O)C=O
Barrier: 97.4 ± 0.4 kcal/mol
Reaction energy: 21.5 ± 0.4 kcal/mol

Reactant: CC(O)(Br)C=N.O/C(F)=N/CS
Product: Br.CC(=O)C=N.O=C(F)NCS
Barrier: -4.0 ± 0.8 kcal/mol
Reaction energy: -7.6 ± 0.8 kcal/mol

Reactant: CC(O)(Br)C=N.O/C(F)=N/CS
Product: C=N[C@](O)(F)N[C@H](S)[C@@](C)(O)Br
Barrier: 34.8 ± 0.9 kcal/mol
Reaction energy: -11.7 ± 0.9 kcal/mol

Reactant: CC(O)(Br)C=N.O/C(F)=N/CS
Product: C[C@](O)(Br)CN[C@@](O)(F)/N=C\S
Barrier: 39.7 ± 0.8 kcal/mol
Reaction energy: -15.7 ± 0.8 kcal/mol

Reactant: N=C1C=C=NC1.O=C(Cl)SCBr
Product: O=C(Cl)/[S+]=C/Br.[NH-]C1=CC=NC1
Barrier: 8.4 ± 2.2 kcal/mol
Reaction energy: -15.7 ± 2.2 kcal/mol

Reactant: C=NOC(=C)N.CC1=CON1C#N
Product: C=NOC(=N)CC(=N)N1OC=C1C
Barrier: 21.4 ± 0.9 kcal/mol
Reaction energy: -34.2 ± 0.9 kcal/mol

Reactant: C=NOC(=C)N.CC1=CON1C#N
Product: C=NOC(=N)C[C@H]1ON(C#N)[C@@H]1C
Barrier: 35.1 ± 0.9 kcal/mol
Reaction energy: -39.0 ± 0.9 kcal/mol

Reactant: C=NOC(=C)N.CC1=CON1C#N
Product: C=NOC(=C)NC(=N)N1OC=C1C
Barrier: 45.2 ± 0.9 kcal/mol
Reaction energy: -24.0 ± 0.9 kcal/mol

Reactant: C=CC(/C=C(\O)S)CO
Product: C[C@H]1[C@H](CO)[C@H]1C(=O)S
Barrier: 26.2 ± 0.6 kcal/mol
Reaction energy: -14.8 ± 0.6 kcal/mol

Reactant: C=CC(/C=C(\O)S)CO
Product: C=CC(C=C=S)CO.O
Barrier: 37.9 ± 0.6 kcal/mol
Reaction energy: 16.7 ± 0.6 kcal/mol

Reactant: C=CC(/C=C(\O)S)CO
Product: C[C@H]1[C@@H](CO)[C@@H]1C(O)=S
Barrier: 42.1 ± 0.6 kcal/mol
Reaction energy: -12.6 ± 0.6 kcal/mol

Reactant: C=CC(/C=C(\O)S)CO
Product: C=CC(CO)CC(O)=S
Barrier: 48.8 ± 0.6 kcal/mol
Reaction energy: -14.7 ± 0.6 kcal/mol

Reactant: C=CC(/C=C(\O)S)CO
Product: C=C/C=C/C(O)S.C=O
Barrier: 51.1 ± 0.6 kcal/mol
Reaction energy: 18.9 ± 0.6 kcal/mol

Reactant: C=CC(/C=C(\O)S)CO
Product: C=CC(C=C=O)CO.S
Barrier: 51.6 ± 0.6 kcal/mol
Reaction energy: 15.2 ± 0.6 kcal/mol

Reactant: C=CC(/C=C(\O)S)CO
Product: C=C.O=C(S)/C=C/CO
Barrier: 51.6 ± 0.7 kcal/mol
Reaction energy: 8.2 ± 0.6 kcal/mol

Reactant: C=CC(/C=C(\O)S)CO
Product: C[C@H]1OC[C@@H]1/C=C(\O)S
Barrier: 70.8 ± 0.7 kcal/mol
Reaction energy: 5.6 ± 0.6 kcal/mol